Loss of ethane, calculated (gas phase, no zero-point energy; products apart; closed-shell steps only; ±0.02 eV)

barrier, reaction energy in eV
- CCS/C=C(/C)CSC → CC.CS/C=C(\C)C=S: 2.81, +0.64
- CCC(O)(O)F → CC.O=C(O)F: 3.69, +0.22
- CC/C(=C/O)C(C)(C)CC → CC.CCC(C=O)=C(C)C: 2.75, +0.25
- CC/C(=C\N)SCF → CC.N=C[C]SCF: 4.09, +3.00
- C=CC(O)(CC)SCC → C=CC(=O)SCC.CC: 3.81, +0.11
- CC[C@@](C)(N)[C@H](C)F → C=C(N)C(C)F.CC: 4.66, +0.84
- CCO[C@@H](C)[C@](C)(S)CC → CC.CCOC(C)C(C)=S: 3.38, +0.88
- C=C=C(Br)C(C)(O)CC → C=C=C(Br)C(C)=O.CC: 3.83, +0.48
- CCC1CCC(=O)N1 → CC.O=C1CCC=N1: 4.54, +1.25
- C=CCC(N)(F)CC → C=CCC(=N)F.CC: 4.62, +0.86